Calculated reactions, lowest barriers found (gas phase, no zero-point energy; products apart, ions in contact; machine-learned potential, ±0.4 kcal/mol)

From NCC(N)Br
- NCC=[NH2+].[Br-]: reaction energy +14.7 kcal/mol, barrier 19.2 kcal/mol  (dissociation)
- Br.N/C=C/N: reaction energy +25.2 kcal/mol, barrier 34.1 kcal/mol  (loss of hydrogen bromide)
- N=CC[NH3+].[Br-]: reaction energy +47.6 kcal/mol, barrier 52.0 kcal/mol  (loss of bromide)
- N[C]C[NH3+].[Br-]: reaction energy +41.8 kcal/mol, barrier 65.7 kcal/mol  (loss of bromide)
- N[C-](Br)C[NH3+]: reaction energy +64.9 kcal/mol, barrier 69.0 kcal/mol  ([1,3] hydrogen shift)
- N/C=C\[NH3+].[Br-]: reaction energy +8.4 kcal/mol, barrier 75.5 kcal/mol  (loss of bromide)

* * *

From CP(C)CC(O)Br
- Br.CP(C)CC=O: reaction energy +11.2 kcal/mol, barrier 24.4 kcal/mol  (loss of hydrogen bromide)
- Br.CP(C)/C=C/O: reaction energy +17.6 kcal/mol, barrier 37.8 kcal/mol  (loss of hydrogen bromide)
- Br.CP(C)/C=C\O: reaction energy +15.9 kcal/mol, barrier 38.5 kcal/mol  (loss of hydrogen bromide)
- CP(C)CC(=O)Br.[H][H]: reaction energy +15.8 kcal/mol, barrier 87.2 kcal/mol  (loss of hydrogen)